Loss of bromide: 6 computed examples (gas phase, electronic energies; products in contact; from a machine-learned potential)

barrier, reaction energy in kJ/mol
[O-]CC(Br)C(F)(F)F | FC(F)(F)C1CO1.[Br-] | 14 ± 2 | -101 ± 2
N#CCC(Br)C[O-] | C=CCOC#N.[Br-] | 161 ± 9 | -48 ± 2
[O-]CC(Br)CCl | OC/C=C\Cl.[Br-] | 58 ± 2 | -124 ± 2
[O-]CC(Br)OC(F)(F)F | FC(F)(F)OC1CO1.[Br-] | 12 ± 3 | -101 ± 3
CC(Br)C[O-] | CC1CO1.[Br-] | 10 ± 2 | -93 ± 2
[O-]CC(Br)c1cccs1 | O=CCc1cccs1.[Br-] | 68 ± 3 | -203 ± 3